Computed reactions, easiest found (gas phase, electronic energies; products apart)

Reactions of C=C(C(=S)C(C)=O)N(C)C
  CC(=O)C1=C(N(C)C)CS1   Ea = 26 ± 2 kcal/mol, ΔE -6 ± 1 kcal/mol
  C=C(/C(S)=C(\C)[O-])[N+](=C)C   Ea = 46 ± 1 kcal/mol, ΔE 34 ± 1 kcal/mol
  C=C(N(C)C)C1(S)CC1=O   Ea = 57 ± 2 kcal/mol, ΔE 26 ± 1 kcal/mol
  C=C(O)C(=S)C(=C)N(C)C   Ea = 69 ± 1 kcal/mol, ΔE 4 ± 1 kcal/mol

Reactions of OC1(F)CCCCO1
  F.O=C1CCCCO1   Ea = 34 ± 1 kcal/mol, ΔE 8 ± 1 kcal/mol
  O=C(F)CCCCO   Ea = 48 ± 1 kcal/mol, ΔE 6 ± 1 kcal/mol
  F.OC1=CCCCO1   Ea = 49 ± 1 kcal/mol, ΔE 25 ± 1 kcal/mol
  FC1=CCCCO1.O   Ea = 77 ± 1 kcal/mol, ΔE 29 ± 1 kcal/mol
  C=CCCC(O)(O)F   Ea = 81 ± 1 kcal/mol, ΔE 12 ± 1 kcal/mol